[1,2] shift of a group: 12 computed examples (gas phase, no zero-point energy; closed-shell steps only; from a machine-learned potential)

barrier, reaction energy in kcal/mol
CC1=C2CCC(O2)S1 → C[C@@]12[C]O[C@@H](CC1)S2: 24 ± 1, -2 ± 1
C[C@@](Cl)(B[C@@H]1CN1)CO → CC(Cl)(CO)[BH-]1C=[NH+]C1: 28 ± 1, -6 ± 1
C[SiH](N)C(=N)N → C[SiH](N)N[C]N: 41 ± 1, 8 ± 1
CON(C)P(C)C → CN=P(C)(C)OC: 48 ± 2, -48 ± 1
C[C@@]12CN(CCS1)[C@@H]2S → C[C-]1CN2CC[S+]1C2S: 50 ± 2, 36 ± 1
C[C@@]12CN(CCS1)[C@@H]2S → C[C-]1C(S)N2CC[S+]1C2: 54 ± 2, 33 ± 1
NCC(F)(CO)PO → NCC(CO)=[PH](O)F: 54 ± 1, -9 ± 1
C/C=C(\Cl)SC → CS[C]C(C)Cl: 56 ± 1, 42 ± 1
S=C1CNSNS1 → S=C1CN[NH+]([S-])S1: 58 ± 2, 36 ± 1
C[C@@H]1[C@@H](CON)C[C@H]1C → C[C@@H]1[C@@H](C[NH2+][O-])C[C@H]1C: 62 ± 2, 15 ± 1
S=C1CNSNS1 → [C]1SCNSNS1: 73 ± 2, 28 ± 1
CC[C@@H](F)[C@@H](COC)NC → CCC(F)[CH-][NH+](C)COC: 101 ± 1, 52 ± 1